Easiest reactions found, calculated (gas phase, no zero-point energy; reactants and products apart; ±0.02 eV)

CO[C@@]1(C)S[C@@H]1F

| product | barrier (eV) | reaction energy (eV) | kind |
|---|---|---|---|
| COC(C)(F)C=S | 1.65 | -0.13 |  |
| C=C(OC)C(F)S | 1.91 | 0.09 |  |
| COC(C)C(F)=S | 2.11 | -0.13 |  |
| CO/C(C)=C(/F)S | 2.18 | 0.26 |  |
| C=C1SC1F.CO | 3.37 | 1.28 | loss of methanol |
| CC1=C(F)S1.CO | 3.42 | 2.39 | loss of methanol |

* * *

Cc1cccnn1.SC1=C(Br)OC1

| product | barrier (eV) | reaction energy (eV) | kind |
|---|---|---|---|
| C[C@@]12C=C[C@@H](N=N1)[C@]1(S)CO[C@@]12Br | 1.11 | -0.81 | [4+2] cycloaddition |
| CC1=NN2C=C[C@@H]1[C@]1(Br)OC[C@]21S | 1.31 | -0.41 | [4+2] cycloaddition |
| CC1=C[C@@H]2C=NN1[C@@]1(Br)OC[C@@]21S | 1.43 | -0.39 | [4+2] cycloaddition |
| CC1=C[C@@H]([C@]2(Br)OCC2=S)CN=N1 | 1.82 | -0.12 | addition |
| C[C@@]1([C@]2(Br)OCC2=S)CC=CN=N1 | 1.85 | -0.11 | addition |